Computed reactions, easiest found (gas phase, no zero-point energy; relative to separate molecules; from a machine-learned potential)

# N[C@@H]1C(=O)C2=NS[C@@]23ON13
* NC(N=C=O)C(=O)C#[N+][S-], Ea = 28.4 ± 2.1 kcal/mol, ΔE = -73.1 ± 0.7 kcal/mol
# CB1C[C@@H]1[C@H]1C[C@@]1(C)F
* CB1CC=CC(C)(F)C1, Ea = 10.9 ± 0.6 kcal/mol, ΔE = -52.2 ± 0.6 kcal/mol
* CBC/C=C1\CC1(C)F, Ea = 23.1 ± 0.7 kcal/mol, ΔE = -0.6 ± 0.6 kcal/mol
* CB/C=C/[C@H]1C[C@@]1(C)F, Ea = 37.4 ± 0.6 kcal/mol, ΔE = -17.6 ± 0.6 kcal/mol
* C=C(F)C/C=C/CBC, Ea = 53.4 ± 0.6 kcal/mol, ΔE = -17.9 ± 0.6 kcal/mol
# CC(O)(O)N=O.CC(S)C=S
* C[C@@H](S)[C@@H](S)O[C@](C)(O)N=O, Ea = 29.2 ± 0.8 kcal/mol, ΔE = -12.2 ± 0.8 kcal/mol  (addition)